Substituent effects on [R]CC(O)(O)SC (loss of water), computed (gas phase, no zero-point energy; products apart; lowest routes found; ±0.6 kcal/mol)

R = dihydroxyboryl: CSC(O)(O)CB(O)O → CSC(=O)CB(O)O.O

R,barrier / kcal/mol,reaction energy / kcal/mol
acetamido,39.0,2.2
2-oxopropyl,39.9,0.2
fluoromethyl,40.8,-1.9
methylthio,41.3,-1.4
dihydroxyboryl,41.6,2.8
isopropenyl,42.0,-2.3